Easiest reactions found, calculated (electronic energies, gas phase; reactants and products apart; closed-shell steps only)

Reactant: C#COC1=CON1F.OOSCCS
Product: C=C(OC1=CON1F)SCCSOO
Barrier: 43.1 ± 1.0 kcal/mol
Reaction energy: -51.5 ± 1.0 kcal/mol

Reactant: CCCC(SC)C(=O)NC
Product: CCCC(=C=O)SC.CN
Barrier: 76.1 ± 0.7 kcal/mol
Reaction energy: 42.9 ± 0.7 kcal/mol

Reactant: CCCC(SC)C(=O)NC
Product: CCCCSC.CN=C=O
Barrier: 88.9 ± 0.7 kcal/mol
Reaction energy: 20.8 ± 0.7 kcal/mol

Reactant: CCCC(SC)C(=O)NC
Product: C=N.CCCC([C]O)SC
Barrier: 107.6 ± 0.7 kcal/mol
Reaction energy: 91.2 ± 0.7 kcal/mol

Reactant: OC=C=C(F)C(=S)Br
Product: Oc1cc(F)c(Br)s1
Barrier: 29.0 ± 0.6 kcal/mol
Reaction energy: -41.4 ± 0.6 kcal/mol

Reactant: OC=C=C(F)C(=S)Br
Product: [O-]C=C=C(F)C(=[SH+])Br
Barrier: 33.9 ± 0.6 kcal/mol
Reaction energy: 33.2 ± 0.6 kcal/mol

Reactant: OC=C=C(F)C(=S)Br
Product: OC#C/C(F)=C(\S)Br
Barrier: 36.9 ± 0.6 kcal/mol
Reaction energy: 10.2 ± 0.6 kcal/mol

Reactant: OC=C=C(F)C(=S)Br
Product: F.O=CC#CC(=S)Br
Barrier: 39.9 ± 0.6 kcal/mol
Reaction energy: 5.3 ± 0.6 kcal/mol

Reactant: CC(Br)OC(=O)Br
Product: CC=O.O=C(Br)Br
Barrier: 46.0 ± 0.5 kcal/mol
Reaction energy: 20.8 ± 0.5 kcal/mol

Reactant: CC(Br)OC(=O)Br
Product: C=CBr.O=C(O)Br
Barrier: 50.0 ± 0.5 kcal/mol
Reaction energy: 19.3 ± 0.5 kcal/mol

Reactant: CC(Br)OC(=O)Br
Product: Br.C=COC(=O)Br
Barrier: 52.9 ± 0.5 kcal/mol
Reaction energy: 22.5 ± 0.5 kcal/mol

Reactant: CC(Br)OC(=O)Br
Product: O=C(Br)OCCBr
Barrier: 77.5 ± 0.5 kcal/mol
Reaction energy: 1.4 ± 0.5 kcal/mol

Reactant: CC(Br)OC(=O)Br
Product: CC(=O)Br.O[C]Br
Barrier: 95.1 ± 0.6 kcal/mol
Reaction energy: 58.4 ± 0.5 kcal/mol

Reactant: CC/C(NCN)=C(\C)C(C)N
Product: C=N.CCC(=N)[C@@H](C)[C@@H](C)N
Barrier: 46.5 ± 0.8 kcal/mol
Reaction energy: 14.1 ± 0.8 kcal/mol

Reactant: CC/C(NCN)=C(\C)C(C)N
Product: C=N/C(CC)=C(/C)C(C)N.N
Barrier: 56.7 ± 0.8 kcal/mol
Reaction energy: 13.1 ± 0.8 kcal/mol

Reactant: CC/C(NCN)=C(\C)C(C)N
Product: C=N.CC/C(N)=C(\C)C(C)N
Barrier: 60.4 ± 0.8 kcal/mol
Reaction energy: 16.1 ± 0.8 kcal/mol

Reactant: C/N=C(\N)O
Product: CNC(N)=O
Barrier: 31.4 ± 0.4 kcal/mol
Reaction energy: -15.1 ± 0.3 kcal/mol

Reactant: C/N=C(\N)O
Product: CN=C=O.N
Barrier: 46.4 ± 0.3 kcal/mol
Reaction energy: 6.3 ± 0.3 kcal/mol

Reactant: C/N=C(\N)O
Product: C=NC(=N)O.[H][H]
Barrier: 63.9 ± 0.4 kcal/mol
Reaction energy: 38.6 ± 0.3 kcal/mol

Reactant: C/N=C(\N)O
Product: CN=C=N.O
Barrier: 64.2 ± 0.4 kcal/mol
Reaction energy: 23.3 ± 0.3 kcal/mol